Loss of fluoromethane, calculated (electronic energies, gas phase; products apart; closed-shell steps only; ±0.7 kcal/mol)

(reaction energy; kcal/mol)
CCC(C)(CF)N=N>>CCC(C)=[N+]=[N-].CF  21
COC1(F)CCSC1>>CF.O=C1CCSC1  12
CC/C=C1/OCNCC1CF>>C/C=C/C1=CCNCO1.CF  18
CC/C=C1/OCNCC1CF>>C/C=C\C1=CCNCO1.CF  21